Computed reactant, transition state and product (gas phase, electronic energies; machine-learned potential, ±3 kJ/mol)

C#CSN(C)CC=C → C=C/C=N/C.C=C=S

Reactant (Å):
C 1.783 2.351 1.529
C 1.594 1.834 0.449
S 1.288 1.085 -1.043
N -0.255 0.419 -0.838
C -1.287 1.431 -0.636
C -0.332 -0.630 0.190
C 0.549 -1.802 -0.101
C 0.075 -3.030 -0.303
H 1.963 2.816 2.468
H -1.180 1.939 0.329
H -2.261 0.944 -0.673
H -1.226 2.167 -1.434
H -0.091 -0.206 1.175
H -1.371 -0.961 0.215
H 1.616 -1.622 -0.129
H -0.988 -3.230 -0.284
H 0.736 -3.864 -0.491

Transition state (Å), 119 kJ/mol above it:
C 1.186 1.226 1.377
C 1.696 1.705 0.302
S 1.336 1.317 -1.285
N -0.226 0.476 -1.058
C -1.335 1.438 -1.056
C -0.275 -0.418 -0.020
C 0.596 -1.598 -0.074
C 0.307 -2.740 0.552
H 1.219 1.385 2.439
H -1.293 2.079 -0.172
H -2.273 0.887 -1.062
H -1.269 2.050 -1.949
H 0.332 0.319 1.041
H -1.267 -0.555 0.397
H 1.513 -1.489 -0.641
H -0.604 -2.854 1.124
H 0.975 -3.588 0.505

Product (Å), at -53 kJ/mol:
C 2.101 1.988 2.527
C 2.099 1.955 1.215
S 2.064 1.896 -0.336
N -0.579 0.244 -1.236
C -1.638 1.230 -1.222
C -0.843 -0.897 -0.738
C 0.159 -1.953 -0.689
C -0.108 -3.163 -0.189
H 2.817 2.597 3.058
H -1.297 2.104 -0.669
H -2.567 0.859 -0.775
H -1.838 1.554 -2.243
H 1.384 1.403 3.084
H -1.831 -1.129 -0.322
H 1.137 -1.706 -1.081
H -1.089 -3.403 0.199
H 0.643 -3.940 -0.161

Bond lengths, start to saddle to product (Å; atoms in order): S3–N4 1.69, 1.79, 3.24; C6–H13 1.10, 1.43, 4.99; C1–H13 3.19, 1.29, 1.08


COP1O[C@@H](C)[C@H](C)O1 → C=CC(C)OP(O)OC

Reactant (Å):
C 1.474 -2.321 1.853
O 0.920 -1.785 0.653
P 1.789 -0.610 -0.077
O 1.185 0.737 0.615
C -0.174 0.929 0.183
C -0.557 2.374 0.370
C -0.196 0.460 -1.275
C -1.498 -0.190 -1.679
O 0.884 -0.484 -1.413
H 1.260 -1.668 2.698
H 2.554 -2.448 1.764
H 1.012 -3.289 2.018
H -0.816 0.277 0.781
H 0.111 3.017 -0.199
H -0.496 2.648 1.420
H -1.579 2.538 0.031
H 0.038 1.302 -1.931
H -1.451 -0.521 -2.713
H -2.320 0.521 -1.580
H -1.692 -1.051 -1.043

Transition state (Å), 277 kJ/mol above it:
C 1.108 -2.073 2.137
O 0.681 -1.811 0.808
P 1.717 -0.921 -0.121
O 1.236 0.628 0.348
C -0.112 0.901 0.052
C -0.392 2.370 0.332
C -0.412 0.645 -1.394
C -1.515 -0.096 -1.809
O 0.959 -0.992 -1.484
H 0.847 -1.245 2.799
H 2.188 -2.228 2.182
H 0.605 -2.975 2.475
H -0.770 0.268 0.654
H 0.267 2.999 -0.263
H -0.200 2.568 1.383
H -1.429 2.622 0.110
H 0.219 1.142 -2.120
H -1.829 -0.064 -2.841
H -2.223 -0.432 -1.064
H -0.495 -0.873 -1.709

Product (Å), at 57 kJ/mol:
C 0.820 -1.835 2.074
O 0.709 -1.874 0.654
P 1.842 -1.025 -0.172
O 1.282 0.489 0.022
C -0.110 0.852 -0.022
C -0.204 2.250 0.551
C -0.634 0.798 -1.426
C -1.733 0.129 -1.773
O 1.363 -1.460 -1.644
H 0.455 -0.884 2.466
H 1.856 -1.970 2.389
H 0.215 -2.645 2.469
H -0.678 0.151 0.594
H 0.368 2.945 -0.061
H 0.198 2.268 1.562
H -1.244 2.575 0.576
H -0.073 1.363 -2.163
H -2.105 0.141 -2.788
H -2.291 -0.445 -1.044
H 0.412 -1.390 -1.787

Bond lengths, start to saddle to product (Å; atoms in order): C7–O9 1.44, 2.14, 3.02; C8–H20 1.09, 1.29, 2.63; O9–H20 2.66, 1.48, 0.96


O=COC(F)=C=S → O=CC(=S)C(=O)F ([1,3] shift of a group)

Reactant (Å):
O -0.895 -0.512 -1.636
C -1.436 -0.120 -0.655
O -0.822 0.065 0.562
C 0.497 -0.281 0.600
F 0.711 -1.586 0.729
C 1.474 0.599 0.575
S 2.615 1.654 0.553
H -2.487 0.154 -0.551

Transition state (Å), 172 kJ/mol above it:
O -1.092 -0.363 -1.802
C -0.962 0.227 -0.804
O -0.987 -0.757 0.648
C 0.273 -0.663 0.789
F 0.924 -1.719 1.213
C 0.908 0.412 0.182
S 1.885 1.643 0.393
H -1.295 1.192 -0.442

Product (Å), at -110 kJ/mol:
O -0.755 -0.297 -1.737
C -0.239 0.596 -1.113
O -1.032 -1.223 1.595
C -0.120 -0.927 0.909
F 0.831 -1.799 0.557
C 0.162 0.423 0.321
S 0.834 1.612 1.176
H -0.027 1.591 -1.529

Bond lengths, start to saddle to product (Å; atoms in order): C2–O3 1.38, 1.75, 3.36; C2–C6 3.24, 2.12, 1.50